Calculated start, saddle point and product (electronic energies, gas phase; from a machine-learned potential, ±0.6 kcal/mol)

B/C(C)=C(\F)N1C=CS1 → B/C(C)=C(F)/N=C/C=S (ring opening)

16
reactant, positions in Å
B 0.87 2.56 -0.34
C 0.21 1.21 -0.47
C -0.98 0.95 -1.37
C 0.69 0.17 0.26
F 1.79 0.27 1.01
N 0.22 -1.12 0.32
C 0.57 -2.11 1.25
C -0.60 -2.78 1.31
S -1.42 -1.69 0.20
H 1.80 2.74 0.38
H 0.45 3.47 -0.99
H -0.88 0.03 -1.93
H -1.07 1.77 -2.09
H -1.92 0.91 -0.81
H 1.54 -2.22 1.70
H -0.95 -3.69 1.76

16
transition state, 20 kcal/mol above the reactant
B 1.01 2.55 -0.38
C 0.37 1.16 -0.55
C -0.67 0.87 -1.60
C 0.68 0.14 0.30
F 1.62 0.30 1.24
N 0.06 -1.05 0.26
C 0.31 -2.02 1.21
C -0.86 -2.63 1.50
S -2.10 -1.64 0.82
H 1.77 2.77 0.50
H 0.73 3.41 -1.16
H -0.40 0.01 -2.21
H -0.82 1.73 -2.24
H -1.63 0.62 -1.12
H 1.30 -2.19 1.61
H -1.05 -3.57 2.00

16
product, -14 kcal/mol relative to the reactant
B 1.84 1.95 -0.93
C 0.62 1.03 -0.73
C -0.55 1.09 -1.68
C 0.59 0.15 0.30
F 1.63 0.08 1.15
N -0.45 -0.70 0.55
C -0.37 -1.51 1.55
C -1.47 -2.44 1.86
S -2.87 -2.55 1.05
H 2.78 1.89 -0.21
H 1.83 2.72 -1.84
H -0.22 0.86 -2.69
H -0.94 2.11 -1.71
H -1.34 0.41 -1.40
H 0.50 -1.55 2.20
H -1.28 -3.08 2.71

Bond lengths, start to saddle to product (Å; atoms in order): N6-S9 1.75, 2.30, 3.09


N[C@@H]1CC[C@@H](CC=S)C1 → C=CS.NC1CC=CC1

22
reactant, positions in Å
N -1.85 -0.55 2.05
C -1.03 -0.11 0.93
C -1.65 -0.48 -0.41
C -0.54 -0.20 -1.42
C 0.79 -0.51 -0.67
C 1.86 0.58 -0.89
C 1.48 1.89 -0.29
S 1.17 3.25 -1.12
C 0.38 -0.71 0.80
H -1.42 -0.28 2.93
H -1.91 -1.56 2.06
H -0.96 0.98 0.98
H -2.57 0.07 -0.62
H -1.90 -1.54 -0.40
H -0.56 0.85 -1.71
H -0.63 -0.78 -2.33
H 1.21 -1.44 -1.05
H 2.78 0.24 -0.41
H 2.04 0.70 -1.96
H 1.41 1.92 0.79
H 1.09 -0.28 1.51
H 0.30 -1.78 1.03

22
transition state, 45 kcal/mol above the reactant
N -1.86 -0.55 2.05
C -0.99 -0.16 0.96
C -1.69 -0.23 -0.40
C -0.53 -0.26 -1.38
C 0.60 -0.79 -0.72
C 2.27 0.85 -0.74
C 1.49 1.89 -0.34
S 0.33 2.56 -1.39
C 0.29 -0.99 0.74
H -1.40 -0.43 2.94
H -2.10 -1.53 1.97
H -0.70 0.88 1.13
H -2.37 0.60 -0.55
H -2.26 -1.16 -0.46
H -0.25 1.03 -1.53
H -0.69 -0.50 -2.43
H 1.37 -1.34 -1.23
H 2.95 0.36 -0.05
H 2.40 0.65 -1.79
H 1.45 2.16 0.71
H 1.11 -0.72 1.41
H 0.06 -2.05 0.90

22
product, 20 kcal/mol relative to the reactant
N -1.83 -0.87 1.77
C -0.96 -0.54 0.65
C -1.74 -0.43 -0.67
C -0.69 -0.76 -1.70
C 0.38 -1.34 -1.15
C 2.36 1.58 0.27
C 1.57 2.66 0.25
S 0.16 2.91 -0.75
C 0.21 -1.49 0.34
H -1.31 -0.87 2.64
H -2.20 -1.81 1.65
H -0.53 0.45 0.86
H -2.19 0.55 -0.80
H -2.55 -1.17 -0.69
H 0.20 1.73 -1.38
H -0.82 -0.60 -2.76
H 1.23 -1.71 -1.70
H 3.20 1.54 0.94
H 2.18 0.73 -0.37
H 1.76 3.50 0.91
H 1.11 -1.25 0.91
H -0.06 -2.53 0.59

Changing bonds at start, saddle and product (Å; atoms numbered as listed): C4-H15 1.09, 1.32, 2.67; C5-C6 1.54, 2.34, 3.81; S8-H15 3.01, 1.64, 1.34


C=C(F)OC(C)(F)Cl → C=C(F)Cl.CC(=O)F

13
reactant, positions in Å
C -0.13 2.21 0.00
C 0.46 1.10 0.41
F 0.55 0.78 1.70
O 1.10 0.23 -0.40
C 0.69 -1.10 -0.38
C -0.78 -1.31 -0.19
F 1.06 -1.57 -1.59
Cl 1.63 -2.02 0.83
H -0.53 2.90 0.72
H -0.18 2.42 -1.05
H -1.00 -2.36 -0.32
H -1.32 -0.72 -0.93
H -1.08 -1.01 0.81

13
transition state, 44 kcal/mol above the reactant
C -0.44 1.59 0.35
C 0.81 1.07 0.66
F 1.11 1.02 1.99
O 1.54 0.45 -0.11
C 0.60 -1.34 -0.68
C -0.76 -1.06 -0.47
F 1.10 -1.24 -1.88
Cl 1.50 -2.36 0.35
H -1.05 2.03 1.13
H -0.59 1.92 -0.66
H -1.23 -1.65 0.31
H -1.32 -0.96 -1.39
H -0.81 0.12 0.01

13
product, -5 kcal/mol relative to the reactant
C -0.48 1.82 0.35
C 0.81 1.13 0.65
F 0.81 0.65 1.91
O 1.75 0.98 -0.04
C 0.53 -1.90 -0.82
C -0.75 -1.67 -0.59
F 1.10 -1.61 -1.98
Cl 1.63 -2.59 0.28
H -0.57 2.69 0.99
H -0.51 2.11 -0.69
H -1.18 -1.94 0.36
H -1.36 -1.24 -1.37
H -1.31 1.15 0.58

Bond lengths, start to saddle to product (Å; atoms in order): O4-C5 1.40, 2.10, 3.22; C6-H13 1.09, 1.27, 3.11; C1-H13 3.45, 1.56, 1.09